Calculated relative energies of isomers, kJ/mol (gas phase, electronic energies; best shapes found; ±3 kJ/mol)

| isomer | energy |
|---|---|
| O=C1CCOC=CC1(O)Cl | 0 |
| O=C/C=C(/O)C(=O)CCCl | 0 |
| C=CC(=O)C(O)(Cl)CC=O | 7 |
| C=CC(=O)C(O)(Cl)/C=C\O | 24 |